Hydrogen transfer between molecules, calculated barrier and reaction energy (gas phase, no zero-point energy; relative to the pair in contact; products in contact; machine-learned potential)

(barrier, reaction energy; eV)
- C=[N+]([O-])[O-].CCCS → C=[N+]([O-])O.CCC[S-]: 0.25 ± 0.02, +0.23 ± 0.02
- C=[N+]([O-])[O-].NCC1=CC(=O)OC1=O → C[N+](=O)[O-].NCC1=C=C([O-])OC1=O: 1.07 ± 0.04, +0.77 ± 0.04
- C=[N+]([O-])[O-].CC(=O)NS(C)(=O)=O → C=[N+]([O-])O.CC(=O)N=S(C)(=O)[O-]: 0.08 ± 0.04, +0.04 ± 0.04
- C=[N+]([O-])[O-].Clc1ccc(-c2ccco2)cc1 → C[N+](=O)[O-].Clc1c[c-]c(-c2ccco2)cc1: 1.36 ± 0.05, +1.33 ± 0.05
- C=[N+]([O-])[O-].NCC1=CC(=O)OC1=O → C=[N+]([O-])O.N/C=C1\C=C([O-])OC1=O: 0.66 ± 0.04, +0.34 ± 0.04